Loss of water, calculated barrier and reaction energy (electronic energies, gas phase; products apart; closed-shell steps only; from a machine-learned potential)

(barrier, reaction energy; kJ/mol)
O=C(O)CCC(=O)C(O)CCl | O.O=C(O)CCC(=O)/C=C\Cl | 300 ± 3 | 76 ± 3
C[SiH2]CC(O)(Cl)OCO | C[SiH2]/C=C(/Cl)OCO.O | 296 ± 3 | 98 ± 3
C=CC(O)(CC)NC | C=C=C(CC)NC.O | 229 ± 2 | 105 ± 2
C[C@H]1CO[C@@H]([C@@H](O)C=O)C1 | CC1CO/C(=C\C=O)C1.O | 338 ± 2 | 18 ± 2
NCC(=O)C(O)CC(=O)O | NCC(=O)/C=C/C(=O)O.O | 285 ± 3 | 61 ± 3
O=CC1(O)CCO1 | O.O=CC1=CCO1 | 309 ± 1 | 111 ± 1
C/C(=C\S)C(C)(O)C(C)C | C=C(/C(C)=C/S)C(C)C.O | 295 ± 3 | 57 ± 3
O=CC1(O)C=C1CCO | O.O=CC1=CC/1=C/CO | 305 ± 2 | 119 ± 2
C=CC(O)C(=O)CS | C=C=CC(=O)CS.O | 327 ± 2 | 93 ± 2
C=CC(O)(CC)CN | C=C=C(CC)CN.O | 346 ± 2 | 117 ± 2